Lowest calculated barriers found (electronic energies, gas phase; relative to the pair in contact; products in contact; ±0.4 kcal/mol)

**FCCCl.[BH4-]**
* B.CCF.[Cl-], barrier 21.3 kcal/mol, ΔE = -10.6 kcal/mol  (loss of chloride)
* B.CCCl.[F-], barrier 33.2 kcal/mol, ΔE = 14.2 kcal/mol  (loss of fluoride)
* BCl.C=C.[F-].[H][H], barrier 76.0 kcal/mol, ΔE = 27.8 kcal/mol

* * *

**C=C[O-].CCl**
* C=COC.[Cl-], barrier 8.2 kcal/mol, ΔE = -22.4 kcal/mol  (substitution at carbon)
* CCC=O.[Cl-], barrier 42.1 kcal/mol, ΔE = -45.4 kcal/mol  (substitution at carbon)